Computed reactions, easiest found (gas phase, no zero-point energy; reactants and products apart; closed-shell steps only; from a machine-learned potential)

reaction, barrier, reaction energy (kcal/mol)
CCC1(S)C=CC1(C)C>>CC/C(S)=C\C=C(C)C  31.1 ± 0.6  -14.4 ± 0.6
CCC1(S)C=CC1(C)C>>CCC(=S)/C=C\C(C)C  58.1 ± 0.6  -12.2 ± 0.6
CCC1(S)C=CC1(C)C>>C=C.CC1(C)CC=C1S  61.4 ± 0.6  22.1 ± 0.6
CCC1(S)C=CC1(C)C>>C=CC(C)(C)C(=S)CC  65.6 ± 0.6  -8.8 ± 0.6
CCC1(S)C=CC1(C)C>>CC1(C)[C@H]2CC[C@]1(S)C2  103.2 ± 0.6  -14.7 ± 0.6
CC[C@H](C)P(C)[C@H](O)CS>>CCC(C)P(C)/C=C/S.O  67.0 ± 0.7  8.9 ± 0.7
CC[C@H](C)P(C)[C@H](O)CS>>C=C(O)P(C)C(C)CC.S  71.5 ± 0.7  16.7 ± 0.7
CC[C@H](C)P(C)[C@H](O)CS>>CCC(C)PC.O=CCS  79.2 ± 0.7  17.0 ± 0.7
CC[C@H](C)P(C)[C@H](O)CS>>CCC(C)P(C)C=O.CS  95.2 ± 0.7  15.1 ± 0.7
CC#CSC=O.OP1C2CN21>>CC#CSP(O)N1CC1C=O  29.6 ± 0.8  -38.5 ± 0.8
CC#CSC=O.OP1C2CN21>>C/C(=C\SC=O)OP1C2CN21  46.5 ± 0.8  -28.5 ± 0.8
CC#CSC=O.OP1C2CN21>>C/C(=C\OP1C2CN21)SC=O  68.7 ± 2.1  -27.3 ± 0.8
C=NC(=S)N=S.CC1(Cl)CN1N>>CC(Cl)(CN=N)C/N=C(\S)N=S  28.8 ± 2.2  -41.5 ± 2.2
CCC(C)C(C)=C(OC)OC>>C=O.CCC(C)/C(C)=C\OC  102.8 ± 0.5  14.7 ± 0.5
C=NC(=O)C(=C)C(F)=C=S>>C=C1C(=O)[N+](=C)C([S-])=C1F  4.3 ± 0.7  -18.1 ± 0.7
C=NC(=O)C(=C)C(F)=C=S>>C=NC12CC1=C(F)C(=S)O2  41.1 ± 0.7  34.3 ± 0.7
C=NC(=O)C(=C)C(F)=C=S>>C=C1C(=O)N=C[C@H]2S[C@@]12F  41.5 ± 0.7  -27.9 ± 0.7
C=NC(=O)C(=C)C(F)=C=S>>C#N.CC(=C=O)C(F)=C=S  57.7 ± 0.7  15.8 ± 0.7
C=NC(=O)C(=C)C(F)=C=S>>C#[N+]/C([O-])=C(\C)C(F)=C=S  58.0 ± 2.2  49.8 ± 2.1
C=C=CSCCC>>C#CC.CCC=S  44.6 ± 0.5  21.1 ± 0.5
C=C=CSCCC>>C=CC.C=CC=S  45.5 ± 0.5  8.1 ± 0.5
CC(C)=C1CC(C)NC1=O>>CC(C)=C1CC(C)N=C1O  49.7 ± 0.7  11.7 ± 0.7